Lowest calculated barriers found (gas phase, electronic energies; reactants and products apart; closed-shell steps only; machine-learned potential)

reaction, barrier, reaction energy (kcal/mol)
O=C(F)C(O)F >> F.O=CF.[C-]#[O+]  41.9 ± 0.4  +9.1 ± 0.4
O=C(F)C(O)F >> F.O=CC(=O)F  53.0 ± 0.4  +13.9 ± 0.4
O=C(F)C(O)F >> O[C@@]1(F)O[C@H]1F  53.5 ± 0.4  +27.8 ± 0.4
CC(C#N)ON.N=C1C=NO1 >> CC(ON)C(=N)/N=C1/C=NO1  58.1 ± 0.8  -6.4 ± 0.8
CCOC(C)(Cl)/N=C\P >> CCO/C(C)=N/C=P.Cl  20.9 ± 0.7  +2.4 ± 0.6
CCOC(C)(Cl)/N=C\P >> CCO/C(C)=N\C=P.Cl  21.0 ± 0.6  +7.7 ± 0.6
CCOC(C)(Cl)/N=C\P >> C=C(/N=C\P)OCC.Cl  23.7 ± 0.6  +17.5 ± 0.6
CCOC(C)(Cl)/N=C\P >> C/C(Cl)=N/CP.CC=O  46.2 ± 0.6  +3.1 ± 0.6
CCOC(C)(Cl)/N=C\P >> C/C(Cl)=N\CP.CC=O  53.4 ± 0.7  +8.8 ± 0.6
CCOC(C)(Cl)/N=C\P >> CC(=O)/N=C\P.CCCl  55.2 ± 0.6  -1.8 ± 0.7
CCOC(C)(Cl)/N=C\P >> CCOC(C)(Cl)NC=P  60.8 ± 0.7  -6.5 ± 0.6
C=N/N=C/C.Cn1c(=S)[pH]oon1O >> C/C=N/N(C)p1oon(O)n(C)c1=S  44.7 ± 1.1  -29.0 ± 1.0
C1=CCON=C1.C=NOC(F)=S >> C=NO[C@@H](F)S[C@H]1C=CON=C1  30.9 ± 0.8  -16.4 ± 0.8
C[BH2-][SH+]CCCO >> BSCCCO.C  29.7 ± 0.5  -11.4 ± 0.5
C[BH2-][SH+]CCCO >> CBS.CCCO  68.6 ± 0.5  -20.7 ± 0.5
C[BH2-][SH+]CCCO >> C=CC[SH+][BH2-]C.O  71.6 ± 0.5  +11.9 ± 0.5
C[BH2-][SH+]CCCO >> C[BH-]([SH2+])CCCO  75.2 ± 0.6  -3.0 ± 0.5
CPCC=C(C)C >> C=CC(C)C.C=P  47.6 ± 0.5  +32.8 ± 0.5
CPCC=C(C)C >> C=CC(C)(C)PC  54.5 ± 0.5  +3.0 ± 0.5
CPCC=C(C)C >> CC(C)C1CP1C  60.1 ± 2.1  -1.8 ± 0.5
CPCC=C(C)C >> CC1(C)CCPC1  91.2 ± 0.5  -15.1 ± 0.5
Cc1csc(=O)[nH]1 >> Cc1csc(O)n1  49.7 ± 0.5  +8.2 ± 0.5
Cc1csc(=O)[nH]1 >> C/C(=C/S)N=C=O  68.9 ± 0.5  +20.0 ± 0.5
Cc1csc(=O)[nH]1 >> CC(C=S)N=C=O  70.5 ± 0.5  +25.0 ± 0.5
Cc1csc(=O)[nH]1 >> C/C(C=S)=N/C=O  76.1 ± 0.5  +41.4 ± 0.5
Cc1csc(=O)[nH]1 >> C=C=CSC(N)=O  105.6 ± 0.5  +38.5 ± 0.5